Calculated reaction path (electronic energies, gas phase; machine-learned potential, ±3 kJ/mol)

CC1(OC#CN)CC=N1 → CC1=NC(C(N)=C=O)C1 ([3,3] sigmatropic shift)

Start (Å)
C 0.226 2.080 1.451
C 0.164 0.947 0.471
O -1.029 0.221 0.775
C -1.251 -0.834 0.024
C -1.487 -1.822 -0.617
N -1.705 -2.906 -1.415
C 1.448 0.102 0.245
C 1.324 0.739 -1.109
N 0.224 1.391 -0.951
H 0.255 1.694 2.468
H -0.654 2.707 1.330
H 1.114 2.680 1.267
H -1.775 -3.772 -0.905
H -2.493 -2.792 -2.034
H 2.312 0.366 0.852
H 1.281 -0.973 0.258
H 1.933 0.722 -2.005

Saddle point (Å), 75 kJ/mol above the start
C 0.004 2.029 1.671
C 0.215 1.007 0.622
O -1.214 -0.105 0.993
C -1.261 -0.965 0.098
C -0.869 -1.562 -0.926
N -0.884 -2.331 -2.038
C 1.274 -0.079 0.446
C 0.727 0.063 -0.962
N 0.085 1.214 -0.735
H -0.103 1.557 2.644
H -0.891 2.602 1.444
H 0.860 2.705 1.696
H -0.622 -3.294 -1.923
H -1.656 -2.196 -2.669
H 2.279 0.330 0.530
H 1.181 -1.016 0.989
H 1.006 -0.341 -1.925

Product (Å), -155 kJ/mol from the start
C 0.611 2.254 1.582
C 0.428 1.237 0.519
O -3.112 -1.078 0.124
C -2.040 -1.130 -0.325
C -0.827 -1.253 -0.842
N -0.357 -2.521 -1.319
C 1.228 0.035 0.095
C 0.069 -0.068 -0.937
N -0.535 1.160 -0.336
H 0.633 1.774 2.561
H -0.205 2.972 1.551
H 1.559 2.776 1.452
H -0.326 -3.227 -0.600
H -0.884 -2.869 -2.104
H 2.217 0.240 -0.313
H 1.285 -0.781 0.814
H 0.384 0.092 -1.970

Changing bonds at start, saddle and product (Å; atoms numbered as listed): C2-O3 1.43, 1.85, 4.25; C5-C8 3.83, 2.28, 1.49


CC1=NOCC=C1CO → C=C/C(CO)=C(/C)N=O (ring opening)

Start (Å)
C 1.610 -1.514 -0.322
C 0.356 -0.756 -0.629
N -0.225 -1.062 -1.740
O -1.407 -0.369 -2.025
C -1.389 0.991 -1.603
C -1.109 1.069 -0.139
C -0.210 0.198 0.332
C 0.202 0.116 1.775
O -0.379 1.118 2.582
H 1.508 -2.071 0.610
H 1.817 -2.211 -1.129
H 2.456 -0.836 -0.210
H -0.635 1.537 -2.185
H -2.374 1.372 -1.858
H -1.616 1.777 0.501
H -0.124 -0.834 2.199
H 1.294 0.140 1.849
H -0.018 1.965 2.312

Saddle point (Å), 145 kJ/mol above the start
C 1.620 -1.517 -0.296
C 0.422 -0.687 -0.652
N -0.370 -1.273 -1.606
O -1.236 -0.700 -2.269
C -1.445 1.409 -1.414
C -1.236 1.042 -0.116
C -0.136 0.238 0.242
C 0.284 0.158 1.693
O -0.306 1.147 2.508
H 1.483 -2.075 0.632
H 1.813 -2.232 -1.093
H 2.498 -0.884 -0.176
H -0.632 1.424 -2.120
H -2.368 1.881 -1.717
H -1.956 1.297 0.650
H -0.022 -0.800 2.118
H 1.376 0.199 1.756
H -0.033 2.007 2.182

Product (Å), 131 kJ/mol from the start
C 1.536 -1.719 -0.116
C 0.409 -0.855 -0.603
N -0.180 -1.372 -1.792
O -0.633 -0.567 -2.587
C -1.669 1.580 -1.231
C -1.366 0.893 -0.122
C -0.160 0.115 0.159
C 0.410 0.297 1.559
O -0.131 1.390 2.268
H 1.305 -2.203 0.833
H 1.738 -2.494 -0.851
H 2.443 -1.132 0.025
H -1.004 1.635 -2.075
H -2.602 2.125 -1.281
H -2.044 0.962 0.720
H 0.191 -0.585 2.162
H 1.499 0.377 1.492
H 0.015 2.188 1.757

Changing bonds at start, saddle and product (Å; atoms numbered as listed): O4-C5 1.42, 2.29, 2.74